Computed barriers and reaction energies (electronic energies, gas phase; relative to separate molecules; closed-shell steps only; ±4 kJ/mol)

CC(S(C)(=O)=[O:2])=[NH:1].c1ccc([NH2:3])cc1>>CC(=S(C)(=O)[OH:2])[NH:1][NH:3]c1ccccc1
broken N3–H4; formed N1–N3, O2–H4
Ea = 253 kJ/mol, energy change 232 kJ/mol

CC(S(C)(=O)=[O:2])=[NH:1].Nc1cc[cH:3]cc1>>CC(=S(C)(=O)[OH:2])[NH:1][c:3]1ccc(N)cc1
broken C3–H4; formed N1–C3, O2–H4
Ea = 316 kJ/mol, energy change 134 kJ/mol

N#CCC[CH:1]=[NH:2].c1cc[cH:4]c([NH2:3])c1>>N#CCC[C@H:1]([NH2:2])[C@H:4]1C=CC=CC1=[NH:3]
broken N3–H5; formed C1–C4, N2–H5
Ea = 137 kJ/mol, energy change 36 kJ/mol

N=CCC[C:1]#[N:2].c1cc[cH:4]c([NH2:3])c1>>N=CCC[C:1](=[NH:2])[CH:4]1C=CC=CC1=[NH:3]
broken N3–H5; formed C1–C4, N2–H5
Ea = 184 kJ/mol, energy change 99 kJ/mol